Lowest calculated barriers found (gas phase, no zero-point energy; reactants and products apart; closed-shell steps only; machine-learned potential)

Start: CP(C)C.SC1CO1

| product | barrier (kcal/mol) | reaction energy (kcal/mol) |
|---|---|---|
| C.CP(C)SC1CO1 | 74.4 ± 2.1 | -14.8 ± 0.6 |

Start: Cl.c1cc(C2CO2)ccn1

| product | barrier (kcal/mol) | reaction energy (kcal/mol) |
|---|---|---|
| OCC(Cl)c1ccncc1 | 28.3 ± 0.7 | -29.2 ± 0.7 |
| Cl[C@]1([C@H]2CO2)C=CN=CC1 | 48.1 ± 0.7 | 15.1 ± 0.7 |

Start: CN(N)C(F)N1CC1

| product | barrier (kcal/mol) | reaction energy (kcal/mol) |
|---|---|---|
| CN(N)CC/N=C\F | 53.7 ± 0.6 | -10.2 ± 0.6 |
| C=NC(F)N1CC1.N | 74.5 ± 0.6 | -5.1 ± 0.6 |

Start: B.Clc1ccc(C2CO2)cc1

| product | barrier (kcal/mol) | reaction energy (kcal/mol) |
|---|---|---|
| B[C@H]1C=C(Cl)CC=C1[C@H]1CO1 | 38.0 ± 0.8 | -2.7 ± 0.8 |
| ClC1=C[C@H]2[BH2-][O+]3C[C@@H]3C2=CC1 | 38.8 ± 0.8 | -13.7 ± 0.8 |

Start: C=CC/N=N\C.N#Cp1onc([O-])c1=[NH2+]

| product | barrier (kcal/mol) | reaction energy (kcal/mol) |
|---|---|---|
| C/N=N\CC1CN1C(=O)/C(N)=[P+](\[O-])C#N | 18.2 ± 1.1 | -52.4 ± 1.1 |

Start: CC(=O)[C@]1([SiH](N)N)CO[C@@H]1N

| product | barrier (kcal/mol) | reaction energy (kcal/mol) |
|---|---|---|
| C/C(O)=C(/COC=N)[SiH](N)N | 26.6 ± 0.8 | -8.1 ± 0.8 |
| C=O.CC(=O)/C(=C\N)[SiH](N)N | 41.2 ± 0.8 | 1.9 ± 0.8 |
| CC(=O)C(C=N)(CO)[SiH](N)N | 57.1 ± 0.8 | -10.7 ± 0.8 |